Addition: 25 computed examples (gas phase, no zero-point energy; relative to separate molecules; closed-shell steps only; machine-learned potential)

(barrier; kcal/mol)
- C=CC(=C)C.[N-]=[N+]=CC1CO1 → C=CC(=C)CN/N=C/C1CO1: 53.3 ± 2.1
- NC(S)CO.O/N=C1\CNN1 → N[C@@H](CO)S[C@]1([N-]O)CN[NH2+]1: 44.6 ± 0.8
- FC1=CC=CC1.O=c1[nH]c(F)no1 → Fc1noc(O[C@@H]2C=CC[C@H]2F)n1: 31.5 ± 0.9
- [N-]=[N+]=CCCO.c1ccoc1 → OCCC#[N+][N-]C1CC=CO1: 45.3 ± 0.8
- CN=C=CBr.NCc1ncc[nH]1 → NC[C@@H]1N=C[C@@H](CN=C=CBr)N1: 61.6 ± 0.9
- C=C/N=N/N.CC1C=NO1 → CC1(C/C=N\NN)C=NO1: 48.8 ± 0.7
- C=[N+]=[N-].CS → CS[N+](C)=[N-]: 32.1 ± 0.4
- C=COC.[N-]=[N+]=CC(=O)O → COC(C)OC(=O)C=[N+]=[N-]: 22.4 ± 0.7
- C#N.[N-]=[N+]=CCN → [N-]=CN=[N+]=CCN: 37.3 ± 0.6
- C/N=C(\S)NS.OC1=NNC1 → CN(/C(S)=N\S)C1(O)CNN1: 27.0 ± 0.8
- C=CO.N#CC=[N+]=[N-] → N#C[CH-][N+](=N)CC=O: 33.9 ± 0.6
- P.[N-]=[N+]=CC1CC1 → [PH3]=N/N=C/C1CC1: 21.3 ± 0.5
- C=C=CCCN.CC/C(F)=C\S → C=C(CCCN)C(F)(C=S)CC: 25.0 ± 0.8
- C=[N+]=[N-].P → N=NCP: 34.0 ± 0.3
- C=[N+](C)[O-].[N-]=[N+]=CCF → CN([O-])CN=[N+]=CCF: 21.7 ± 0.6
- C/C=C(\F)S.C/C=C\C(=O)P → CC[C@@H](C(=O)P)[C@@H](C)C(F)=S: 20.4 ± 0.8
- N#CC=[N+]=[N-].O=P(O)(O)O → N#C[C]/N=N/P(O)(O)(O)O: 40.6 ± 0.7
- C/C=C1/CN1N.CC(=O)NS → C=C[C@@]1(O[C@@H](C)NS)CN1N: 53.3 ± 0.8
- C/C=C1/CN1N.CC(=O)NS → C/C(=N/S)O[C@@H](C)[C@H]1CN1N: 42.0 ± 0.8
- C/C=C/NN.NC#CC=O → CCC(NN)C(N)=C=C=O: 29.1 ± 0.7
- C=C1NC1=O.FC[C@@H]1C[C@H]1S → C[C@]1(S[C@@H]2C[C@H]2CF)NC1=O: 42.3 ± 2.2
- CP(C)C=[N+]=[N-].c1ccoc1 → CP(C)#C/N=N/C1C=COC1: 44.3 ± 0.8
- CC(=O)C(C)S.CC(C=O)CP → C[C@@H](C=O)CPO[C@H](C)[C@@H](C)S: 62.1 ± 0.9
- C=[N+]=[N-].CCO → C=NNC(C)O: 49.6 ± 0.4
- CNC.[N-]=[N+]=CN → CN(C)N/N=C\N: 41.1 ± 2.1